Isomers, calculated energies in kcal/mol (gas phase, electronic energies; best shapes found; ±0.6 kcal/mol)

| isomer | energy |
|---|---|
| C=N/C=C(\O)[C@@H](F)[C@H]1CS1 | 0.0 |
| C=N/C=C(O)/C(F)=C\CS | 1.0 |
| C=N/C=C(\O)C(F)/C=C\S | 4.3 |
| C=[NH+]/C=C(\[O-])[C@@H](F)[C@H]1CS1 | 8.3 |
| O[C@@]1([C@@H](F)[C@H]2CS2)C=NC1 | 14.1 |

| isomer | energy |
|---|---|
| CC(=O)N/C(C)=N/O | 0.0 |
| CC1=NOC(C)(O)N1 | 0.6 |
| CC(=O)NC(C)N=O | 17.4 |
| C/C(O)=N\C(C)N=O | 30.2 |
| C=C(O)NC(C)N=O | 42.1 |
| C/C([O-])=N/C(C)[NH+]=O | 53.0 |